[R]CC(N)C(=O)O (loss of carbon dioxide): computed barriers for 5 substituents R (electronic energies, gas phase; products apart; closed-shell steps only; lowest routes found; ±0.02 eV)

R = fluoro: NC(CF)C(=O)O → NCCF.O=C=O

barrier, reaction energy (eV)
R = 4-pyridyl, 3.30, -0.20
R = H, 3.34, -0.12
R = fluoro, 3.39, -0.24
R = methylthio, 3.48, -0.21
R = acetamido, 3.48, -0.18